Calculated reaction path (electronic energies, gas phase; ±0.6 kcal/mol)

O=C(CS)COS → OC1(COS)CS1

Start (Å)
O -1.7 0.1 0.5
C -0.6 -0.1 -0.1
C -0.5 -0.9 -1.3
S -1.5 -2.4 -1.2
C 0.6 0.6 0.3
O 0.4 1.5 1.4
S 1.7 2.4 1.9
H -0.9 -0.3 -2.2
H 0.5 -1.2 -1.5
H -2.5 -1.9 -0.6
H 1.4 -0.1 0.6
H 1.0 1.2 -0.5
H 2.3 1.5 2.6

Saddle point (Å), 36.4 kcal/mol above the start
O -1.7 0.1 0.2
C -0.6 -0.1 -0.3
C -0.4 -0.9 -1.5
S -1.3 -2.4 -0.9
C 0.6 0.6 0.3
O 0.3 1.2 1.5
S 1.5 2.1 2.2
H -1.0 -0.5 -2.4
H 0.6 -1.1 -1.8
H -2.2 -0.8 -0.2
H 1.4 -0.2 0.4
H 1.0 1.3 -0.4
H 2.2 1.1 2.8

Product (Å), 6.0 kcal/mol from the start
O -1.7 0.7 -0.4
C -0.6 -0.1 -0.4
C -0.3 -0.9 -1.6
S -0.8 -1.9 -0.2
C 0.6 0.5 0.3
O 0.3 0.5 1.7
S 1.4 1.3 2.6
H -1.1 -0.8 -2.4
H 0.7 -1.0 -2.0
H -2.5 0.2 -0.5
H 1.5 -0.1 0.1
H 0.7 1.5 -0.0
H 2.3 0.4 2.7

Changing bonds at start, saddle and product (Å; atoms numbered as listed): S4–H10 1.34, 2.05, 2.66; O1–H10 2.42, 1.04, 0.96; C2–S4 2.77, 2.50, 1.82


C/N=C(/O)C(O)C(C)C → CNC(=O)C(O)C(C)C ([1,3] hydrogen shift)

Start (Å)
C -2.3 0.4 -1.4
N -1.2 1.3 -1.5
C -0.3 1.4 -0.7
O 0.7 2.3 -0.8
C -0.2 0.6 0.6
O 0.6 1.3 1.6
C 0.5 -0.8 0.3
C 1.9 -0.7 -0.3
C 0.4 -1.7 1.6
H -2.3 -0.4 -2.2
H -3.3 0.9 -1.6
H -2.4 -0.1 -0.5
H 0.5 2.7 -1.7
H -1.1 0.4 1.0
H 1.2 1.9 1.1
H -0.2 -1.3 -0.4
H 2.3 -1.7 -0.5
H 1.9 -0.1 -1.2
H 2.5 -0.2 0.5
H 0.8 -2.7 1.4
H -0.6 -1.8 1.9
H 1.0 -1.2 2.4

Saddle point (Å), 31.7 kcal/mol above the start
C -1.9 0.4 -2.0
N -0.8 1.3 -1.6
C -0.2 1.4 -0.5
O 0.6 2.4 -0.7
C -0.2 0.6 0.7
O 0.6 1.3 1.7
C 0.3 -0.8 0.6
C 1.6 -0.9 -0.2
C 0.3 -1.5 1.9
H -1.8 0.1 -3.1
H -2.8 0.8 -1.8
H -1.8 -0.6 -1.5
H -0.0 2.3 -1.8
H -1.2 0.6 1.1
H 1.0 2.1 1.3
H -0.5 -1.3 -0.1
H 2.0 -1.9 -0.3
H 1.6 -0.5 -1.2
H 2.4 -0.3 0.4
H 0.6 -2.6 1.8
H -0.6 -1.4 2.4
H 1.1 -1.0 2.5

Product (Å), -14.3 kcal/mol from the start
C -2.1 0.5 -1.5
N -0.9 1.2 -1.6
C -0.0 1.5 -0.6
O 0.8 2.4 -0.7
C -0.1 0.6 0.6
O 0.6 1.3 1.6
C 0.5 -0.8 0.4
C 1.9 -0.7 -0.1
C 0.3 -1.6 1.6
H -2.4 0.1 -2.5
H -3.0 1.1 -1.2
H -2.0 -0.4 -0.9
H -0.8 1.9 -2.4
H -1.1 0.5 1.0
H 1.1 2.0 1.2
H -0.1 -1.2 -0.4
H 2.3 -1.7 -0.3
H 2.0 -0.2 -1.0
H 2.5 -0.3 0.7
H 0.7 -2.6 1.5
H -0.7 -1.7 1.9
H 0.9 -1.2 2.5

Changing bonds at start, saddle and product (Å; atoms numbered as listed): O4–H13 0.96, 1.30, 2.39; N2–H13 2.23, 1.34, 1.01